Easiest reactions found, calculated (gas phase, electronic energies; reactants and products apart; closed-shell steps only)

From O=C1OC2C=C1ON2
- N=COC(=O)C=C=O: activation energy 3.8 ± 0.6 kcal/mol; ΔE -117.3 ± 0.6 kcal/mol
- O=C1O[C@H]2N[C@H]2C1=O: activation energy 7.0 ± 2.2 kcal/mol; ΔE -101.7 ± 0.6 kcal/mol  ([1,3] shift of a group)
- N=CC=C=O.O=C=O: activation energy 10.4 ± 0.6 kcal/mol; ΔE -127.1 ± 0.6 kcal/mol  (loss of carbon dioxide)

From CC(=S)C(C)CC(N)(N)NN
- CC(=S)C(C)C/C(N)=N/N.N: activation energy 50.0 ± 0.8 kcal/mol; ΔE -1.7 ± 0.8 kcal/mol  (loss of ammonia)
- CC(=S)C(C)CC(=N)N.NN: activation energy 53.9 ± 0.8 kcal/mol; ΔE 9.6 ± 0.8 kcal/mol
- CC(=S)C(C)CC(=N)NN.N: activation energy 60.1 ± 0.8 kcal/mol; ΔE 5.2 ± 0.8 kcal/mol  (loss of ammonia)

From C/C(CC#N)=C1/CO1
- CC1(CC#N)CC1=O: activation energy 30.6 ± 2.1 kcal/mol; ΔE -9.4 ± 0.6 kcal/mol  ([1,3] shift of a group)

From C=C1ONC(C)(OC)O1
- COC(C)=N.O=C1CO1: activation energy 41.2 ± 0.6 kcal/mol; ΔE -10.4 ± 0.6 kcal/mol
- C=C(NOC(C)=O)OC: activation energy 52.5 ± 0.7 kcal/mol; ΔE -7.6 ± 0.7 kcal/mol
- CO/C(C)=N\OC(C)=O: activation energy 74.7 ± 0.6 kcal/mol; ΔE -18.2 ± 0.7 kcal/mol

From CCBCB(C)C=O
- CBCB(C=O)CC: activation energy 32.1 ± 0.6 kcal/mol; ΔE -0.5 ± 0.6 kcal/mol
- CCBCC1OB1C: activation energy 47.9 ± 0.6 kcal/mol; ΔE -10.3 ± 0.6 kcal/mol

From C#C/C(C)=N\N.CC(O)(O)P
- C=C(PC(C)(O)O)/C(C)=N\N: activation energy 37.4 ± 2.2 kcal/mol; ΔE -40.9 ± 0.8 kcal/mol  (addition)